Calculated barriers (electronic energies, gas phase; ±0.6 kcal/mol)

# CC[C@H](N(C)C)[Si@@H](C)N

| product | barrier (kcal/mol) |
|---|---|
| CCC([NH+](C)C)[Si-](C)N | 53.9 |
| C/C=C/[SiH](C)N.CNC | 66.2 |